Loss of hydrogen fluoride, calculated (gas phase, electronic energies; closed-shell steps only; machine-learned potential, ±3 kJ/mol)

(barrier; kJ/mol)
- CC(O)(F)N1CC1 → CC(=O)N1CC1.F: 118
- C=C(CCN)C(C)(O)F → C=C(O)C(=C)CCN.F: 219
- C=COC(N)(F)CCl → C=COC(=N)CCl.F: 167
- C=C(CCN)C(C)(O)F → C=C(CCN)C(C)=O.F: 165
- C[C@@H](Br)[C@](C)(F)CO → C/C(=C/O)C(C)Br.F: 279
- C#C[C@@](C)(S)C[C@](C)(F)Cl → C#CC(C)(S)/C=C(/C)Cl.F: 268
- C[C@@H](Br)O[C@](N)(F)[C@@H](C)N → C[C@@H](Br)OC(=N)[C@@H](C)N.F: 148